Computed reactions, easiest found (gas phase, no zero-point energy; relative to separate molecules; products in contact; machine-learned potential)

C=[N+]=[N-].O=[N+]([O-])OCF

| product | reaction energy (eV) | barrier (eV) |
|---|---|---|
| N#[N+]CON([O-])OCF | 1.19 ± 0.09 | 1.57 ± 0.09 |
| C=[N+]=N.O=CF.O=N[O-] | 0.19 ± 0.09 | 2.11 ± 0.09 |
| C=[N+]=NCF.O=[N+]([O-])[O-] | 1.56 ± 0.03 | 2.30 ± 0.03 |